Loss of isocyanic acid, calculated (gas phase, no zero-point energy; products apart; closed-shell steps only; from a machine-learned potential, ±0.6 kcal/mol)

(reaction energy, barrier; kcal/mol)
C=CC(CC#N)OC=N>>C/C=C\CC#N.N=C=O  -8.0  57.3
C=CC(OC=N)c1ccccc1>>C=C/C=C1/C=CC=CC1.N=C=O  16.3  64.6
C=CC(OC=N)C(=O)O>>C/C=C/C(=O)O.N=C=O  -15.1  52.4
C=CC(OC=N)OC(C)=O>>C/C=C/OC(C)=O.N=C=O  -7.8  50.7
C=CC(C#N)OC=N>>C=CC=C=N.N=C=O  8.5  63.4
C=CC(OC=N)S(C)(=O)=O>>C/C=C/S(C)(=O)=O.N=C=O  -12.6  54.1
C=CC(CC)OC=N>>C/C=C\CC.N=C=O  -8.1  52.7
C=CC(OC=N)C(F)(F)F>>C/C=C/C(F)(F)F.N=C=O  -13.1  54.8
C=CC(CCl)OC=N>>C/C=C/CCl.N=C=O  -10.4  51.3
C=CC(C#N)OC=N>>C/C=C/C#N.N=C=O  -17.6  51.6
C=CC(C#CC)OC=N>>C=CC=C=CC.N=C=O  -13.2  48.3
C=CC(OC=N)N(C)C>>C/C=C/N(C)C.N=C=O  -9.9  36.8